Calculated reaction path (electronic energies, gas phase; ±0.7 kcal/mol)

C/N=N/C(C)(S)B(S)S → C/C(=N\N(C)S)B(S)S ([1,3] shift of a group)

Start (Å)
C 1.641 0.714 2.541
N 0.655 0.868 1.477
N 0.343 -0.206 0.947
C -0.604 -0.078 -0.158
C -1.716 -1.088 0.080
S -1.245 1.654 -0.244
B 0.180 -0.233 -1.535
S -0.782 -0.777 -2.960
S 1.940 0.119 -1.546
H 1.263 1.222 3.425
H 2.547 1.226 2.222
H 1.847 -0.335 2.747
H -1.293 -2.090 0.146
H -2.232 -0.857 1.011
H -2.441 -1.068 -0.731
H -2.132 1.345 -1.201
H 0.180 -0.673 -3.883
H 2.142 -0.017 -2.861

Saddle point (Å), 55.1 kcal/mol above the start
C 1.082 0.881 2.706
N 0.425 0.850 1.399
N 0.652 -0.087 0.639
C -0.132 -0.396 -0.419
C -1.446 -1.079 -0.112
S -1.491 1.962 0.687
B 0.550 -0.494 -1.795
S -0.516 -0.947 -3.177
S 2.307 -0.106 -1.900
H 0.517 1.570 3.324
H 2.090 1.267 2.563
H 1.118 -0.106 3.160
H -1.337 -2.157 -0.252
H -1.779 -0.879 0.903
H -2.220 -0.738 -0.799
H -2.367 1.290 -0.078
H 0.388 -0.831 -4.155
H 2.452 -0.273 -3.218

Product (Å), +11.1 kcal/mol from the start
C 0.830 0.988 2.549
N -0.150 0.648 1.515
N 0.549 0.216 0.374
C -0.123 -0.350 -0.573
C -1.597 -0.631 -0.521
S -1.235 1.958 1.235
B 0.769 -0.775 -1.792
S -0.071 -1.533 -3.192
S 2.532 -0.457 -1.682
H 0.294 1.216 3.465
H 1.450 1.841 2.264
H 1.467 0.122 2.702
H -1.835 -1.504 -1.128
H -1.900 -0.820 0.509
H -2.177 0.211 -0.897
H -2.377 1.306 1.490
H 0.995 -1.712 -3.977
H 2.869 -0.993 -2.861

Changing bonds at start, saddle and product (Å; atoms numbered as listed): C4–S6 1.85, 2.94, 3.14; N2–S6 2.68, 2.33, 1.72